Calculated relative energies of isomers, kcal/mol (electronic energies, gas phase; best shapes found; machine-learned potential, ±0.6 kcal/mol)

C=CC(C)O/N=C(/C)NC  0.0
C/C=C/CC(C)(N=O)NC  15.4
C/C=C/CC1(NC)CN1O  24.3

CC1(P)CC(F)(F)CS1  0.0
C[C@]1(P)SC[C@H](F)[C@@H]1F  9.4
CC(=P)[C@@H](F)[C@@H](F)CS  24.6
CC(=P)SCC(F)CF  25.6
C=C(P)[C@@H](F)[C@@H](F)CS  27.5